Substituent effects on [R]C1CS1 with hydrazine, computed (electronic energies, gas phase; relative to separate molecules; closed-shell steps only; lowest routes found; ±0.02 eV)

R = propynyl: CC#CC1CS1.NN → CC#CC(CS)NN

barrier, eV
CC#CC1CS1.NN → CC#CC(CS)NN: 1.60
C1CC(C2CS2)C1.NN → NNC(CS)C1CCC1: 1.80
ClC1CS1.NN → NNC(Cl)CS: 1.81
FC(F)C1CS1.NN → NNC(CS)C(F)F: 1.94
C#CCC1CS1.NN → C#CCC(CS)NN: 2.00